Calculated reactions (electronic energies, gas phase; products apart; from a machine-learned potential, ±0.8 kcal/mol)

CC(=O)NC[C:1](C[CH2:3]C(C)=[O:4])=[O:2] → CC(=O)NC[C:1]1([OH:2])C[CH:3]=C(C)[O:4]1 (rearrangement): broken C3–H5; formed C1–O4, O2–H5; Ea = 47 kcal/mol; energy change +6 kcal/mol

CC(=O)NC[C:1](CCC([CH3:3])=[O:4])=[O:2] → CC(=O)NC[C:1]1([OH:2])CCC(=[CH2:3])[O:4]1 (rearrangement): broken C3–H5; formed C1–O4, O2–H5; Ea = 51 kcal/mol; energy change +8 kcal/mol

CC(=O)CCC(=O)C[NH:1]C(C)=[O:2] → CC(=O)CCC(=O)C/[N:1]=C(/C)[OH:2] (rearrangement): broken N1–H3; formed O2–H3; Ea = 52 kcal/mol; energy change +17 kcal/mol

CC(=O)NCC(=O)CCC([CH3:1])=[O:2] → CC(=O)NCC(=O)CCC(=[CH2:1])[OH:2] ([1,3] hydrogen shift): broken C1–H3; formed O2–H3; Ea = 72 kcal/mol; energy change +15 kcal/mol

CC(=O)CCC(=O)C[NH:1][C:2](=O)[CH3:3] → CC(=O)CCC(=O)C[N:1]=[C:2]=O.[CH4:3] (loss of methane): broken N1–H4, C2–C3; formed C3–H4; Ea = 89 kcal/mol; energy change +19 kcal/mol